Loss of formic acid, calculated (electronic energies, gas phase; products apart; closed-shell steps only; from a machine-learned potential, ±2 kJ/mol)

reaction energy, barrier in kJ/mol
CC(C)(CCl)OC=O | CC(C)=CCl.O=CO | +62 | 202
C#CC(O)NC=O | C#CC=N.O=CO | +62 | 273
CC(C)(CCl)OC=O | C=C(C)CCl.O=CO | +70 | 203
C=C(C)C(NN)C(O)O | CC(C)=CNN.O=CO | +6 | 192
C=C1CC=C1OC=O | C=C1C2=CC12.O=CO | +287 | 350
C[C@@H]([SiH3])[C@@H]1O[C@H]1O | C/C=C/[SiH3].O=CO | -62 | 299